Isomers by computed energy, kcal/mol (electronic energies, gas phase; best shapes found; ±0.4 kcal/mol)

| isomer | energy |
|---|---|
| C1=C[C@H]2CCC[C@@H]1C2 | 0.0 |
| C=CC1C=CCCC1 | 7.2 |
| C=CCC(C=C)C=C | 30.1 |

| isomer | energy |
|---|---|
| C=NC(=C)C(=O)F | 0.0 |
| C=C=C(F)ON=C | 73.6 |
| C#CC1(F)ON1C | 77.6 |